Computed reactions and their energies (electronic energies, gas phase; reactants and products apart; closed-shell steps only; from a machine-learned potential)

COC1=C[C@](C)(O)C[C@@H]1C

| product | reaction energy (kcal/mol) |
|---|---|
| C=C(OC)C(C)CC(C)=O | 5.9 ± 0.4 |
| C.COC1=C(C)CC(O)=C1 | 21.8 ± 0.4 |
| CO[C@@H]1[C@@H]2[C@@]1(C)C[C@@]2(C)O | 35.8 ± 0.4 |
| C.COC1=CC(=O)CC1C | 0.5 ± 0.4 |
| C=O.C[C@@H]1C=C[C@](C)(O)C1 | 17.4 ± 0.4 |

---

CC#CC1OC=C1C

| product | reaction energy (kcal/mol) |
|---|---|
| CC#C/C=C(\C)C=O | -33.5 ± 0.3 |
| CC#C/C=C(/C)C=O | -31.9 ± 0.3 |
| C#CC.CC#CC=O | 13.9 ± 0.3 |

---

C=C(C)ONC.N#CC=S

| product | reaction energy (kcal/mol) |
|---|---|
| C=C(CC(S)C#N)ONC | -26.3 ± 0.7 |
| CNSC(C#N)CC(C)=O | -70.4 ± 0.7 |
| CNOC(C)CC(=S)C#N | -26.8 ± 0.7 |
| CNOC1(C)CN=C=CS1 | 7.3 ± 0.7 |
| CNOC(C)(C)N=C=C=S | 6.8 ± 2.1 |